Calculated reaction path (gas phase, electronic energies; ±0.6 kcal/mol)

O=C1O[C@H](NO)C[C@H]1O → O=C(O)C(O)C/C=N/O

Start (Å)
O -0.433 -1.743 -2.232
C -0.295 -1.053 -1.263
O 0.230 0.189 -1.298
C 0.168 0.806 0.017
N 1.347 1.540 0.317
O 1.467 2.624 -0.606
C -0.013 -0.353 0.989
C -0.731 -1.391 0.161
O -2.128 -1.175 0.269
H -0.674 1.494 0.006
H 2.155 0.954 0.129
H 1.559 3.386 -0.029
H 0.966 -0.726 1.292
H -0.573 -0.067 1.874
H -0.466 -2.419 0.407
H -2.563 -1.730 -0.385

Saddle point (Å), 38.3 kcal/mol above the start
O -0.847 -1.491 -2.191
C -0.042 -1.176 -1.302
O 1.084 -0.623 -1.370
C -0.010 0.934 0.356
N 1.028 1.662 0.185
O 0.966 2.769 -0.624
C 0.028 -0.347 1.074
C -0.560 -1.419 0.139
O -1.961 -1.332 0.152
H -0.942 1.324 -0.037
H 1.954 1.266 0.306
H 1.269 3.506 -0.078
H 1.046 -0.597 1.362
H -0.608 -0.268 1.958
H -0.218 -2.393 0.502
H -2.172 -1.481 -0.789

Product (Å), -1.2 kcal/mol from the start
O -0.099 -1.679 -2.198
C 0.362 -1.168 -1.213
O 1.560 -0.572 -1.236
C -0.339 1.178 0.613
N 0.695 1.840 0.275
O 0.359 3.086 -0.251
C -0.121 -0.198 1.147
C -0.384 -1.291 0.118
O -1.763 -1.350 -0.140
H -1.337 1.582 0.474
H 1.643 0.067 -0.514
H 1.214 3.474 -0.455
H 0.901 -0.281 1.517
H -0.790 -0.386 1.986
H -0.031 -2.239 0.546
H -1.852 -1.724 -1.025

Bond lengths, start to saddle to product (Å; atoms in order): O3–C4 1.45, 2.57, 3.18; N5–H11 1.02, 1.01, 2.16; O3–H11 2.52, 2.67, 0.97